Lowest calculated barriers found (gas phase, no zero-point energy; reactants and products apart; from a machine-learned potential, ±0.02 eV)

CCC(S)CO.[SiH3][C@@H]1C2=C[C@H]21
- CC[C@H](S)CO[C@H]1C=C[C@@H]1[SiH3]: activation energy 0.66 eV, ΔE = -2.76 eV
- OC[C@@H](S)CC[C@@H]1C=C[C@@H]1[SiH3]: activation energy 1.40 eV, ΔE = -3.08 eV
- CC[C@H](S)CO[C@H]1[C@H]2[C@H]([SiH3])[C@@H]12: activation energy 2.30 eV, ΔE = -2.16 eV  (addition)

CC[C@@H]1OCO[C@H]1N
- CCC(C=N)OCO: activation energy 2.20 eV, ΔE = 0.48 eV
- C=O.CC[C@@H]1O[C@H]1N: activation energy 2.61 eV, ΔE = 1.62 eV  (loss of formaldehyde)
- C/C=C/C(N)OCO: activation energy 3.13 eV, ΔE = 0.51 eV
- CCCOCOC=N: activation energy 4.50 eV, ΔE = 0.46 eV

CS/C(C=O)=C(\C)P
- CS/C(=C/O)C(C)=P: activation energy 0.86 eV, ΔE = 0.19 eV  ([1,5] hydrogen shift)
- CSC1=COPC1C: activation energy 1.77 eV, ΔE = -0.76 eV
- CSC(C=O)C(C)=P: activation energy 2.88 eV, ΔE = 0.11 eV  ([1,3] hydrogen shift)
- C.C=C(P)C(=S)C=O: activation energy 2.95 eV, ΔE = 0.87 eV  (loss of methane)
- COC1S/C1=C(\C)P: activation energy 2.96 eV, ΔE = 0.92 eV